Loss of carbon dioxide, calculated barrier and reaction energy (electronic energies, gas phase; products apart; closed-shell steps only; machine-learned potential, ±0.6 kcal/mol)

(barrier, reaction energy; kcal/mol)
CCC(=S)N1OC1=O>>CCN=C=S.O=C=O  11.7  -77.2
CC(N)(C=O)C(=O)O>>C/C(N)=C/O.O=C=O  30.9  -1.8
C=C(C)NOC(=O)OC>>COCC(C)=N.O=C=O  40.8  -39.8
O=C1O[C@@H]2[C@@H](F)[C@@H]2O1>>O=C/C=C/F.O=C=O  46.2  -26.0
CC(N)(C=O)C(=O)O>>CC(N)C=O.O=C=O  78.2  -5.4
CC1(OCC(=O)O)CO1>>COC1(C)CO1.O=C=O  78.8  -6.7